Calculated reaction energies (electronic energies, gas phase; relative to separate molecules; from a machine-learned potential, ±0.09 eV)

F/C(Cl)=C/S.N=CC#CN=S
* N=C[C@@]1(C#[N+][S-])[C@H](S)[C@]1(F)Cl, ΔE -2.05 eV
* N=CC(C#[N+][S-])S/C=C(/F)Cl, ΔE -2.28 eV
* N=CC1=C=NS[C@@H](S)[C@@]1(F)Cl, ΔE -2.02 eV